Calculated reaction path (gas phase, no zero-point energy; ±0.6 kcal/mol)

O=CC1=CC1O → O=CC=C=CO

10
reactant, positions in Å
O 2.51 -0.09 -0.50
C 1.73 0.34 0.32
C 0.30 0.00 0.31
C -0.89 0.29 0.77
C -0.82 -0.77 -0.27
O -1.29 -0.55 -1.57
H 2.04 1.01 1.13
H -1.52 0.92 1.38
H -0.98 -1.81 -0.02
H -0.99 0.31 -1.87

10
transition state, 19.0 kcal/mol above the reactant
O 1.49 0.32 -1.07
C 1.37 0.15 0.18
C 0.21 0.56 0.82
C -1.10 0.52 0.74
C -0.91 -0.63 -0.14
O -0.72 -0.47 -1.41
H 2.17 -0.33 0.74
H -1.91 1.17 1.03
H -0.83 -1.63 0.28
H 0.31 -0.01 -1.50

10
product, -20.0 kcal/mol relative to the reactant
O 2.48 0.79 -0.27
C 1.50 0.38 0.59
C 0.22 0.32 0.34
C -1.06 0.20 0.08
C -1.60 -1.07 -0.45
O -2.77 -1.24 -0.71
H 1.90 0.11 1.56
H -1.77 1.00 0.24
H -0.86 -1.87 -0.60
H 2.07 1.03 -1.11

Changing bonds at start, saddle and product (Å; atoms numbered as listed): C3-C5 1.48, 1.89, 2.43; O6-H10 0.96, 1.13, 5.36; O1-H10 3.78, 1.30, 0.96


C/C(Br)=C(\Br)CC(=O)/C=C\Br → C=C(Br)[C@](C)(Br)[C@@H](Br)C=C=O ([3,3] sigmatropic shift)

18
reactant, positions in Å
C -2.73 -1.14 0.59
C -1.31 -1.23 0.14
Br -1.14 -1.91 -1.63
C -0.20 -0.90 0.81
Br -0.36 -0.15 2.55
C 1.22 -0.99 0.36
C 1.84 0.38 0.10
O 2.87 0.71 0.63
C 1.09 1.24 -0.85
C 1.28 2.54 -1.09
Br 2.53 3.65 -0.26
H -2.79 -0.81 1.62
H -3.27 -0.43 -0.04
H -3.22 -2.11 0.48
H 1.82 -1.49 1.11
H 1.27 -1.56 -0.57
H 0.29 0.76 -1.41
H 0.67 3.07 -1.80

18
transition state, 41.4 kcal/mol above the reactant
C -2.24 0.47 0.42
C -0.95 -0.20 0.03
Br -1.26 -1.36 -1.51
C -0.08 -0.77 0.98
Br -0.26 -0.30 2.79
C 1.17 -1.37 0.57
C 2.14 -0.29 -0.22
O 3.31 -0.40 -0.03
C 1.37 0.50 -1.16
C 0.18 1.12 -0.77
Br 0.35 2.50 0.59
H -2.07 1.18 1.22
H -2.67 0.99 -0.43
H -2.95 -0.28 0.77
H 1.78 -1.72 1.40
H 1.04 -2.15 -0.17
H 1.47 0.20 -2.20
H -0.47 1.50 -1.55

18
product, 6.3 kcal/mol relative to the reactant
C -2.13 0.54 0.40
C -0.81 -0.10 -0.00
Br -1.28 -1.31 -1.51
C -0.14 -0.91 1.08
Br -0.52 -0.42 2.88
C 0.73 -1.90 0.88
C 2.58 0.60 -0.79
O 3.66 0.75 -0.40
C 1.38 0.40 -1.28
C 0.13 0.94 -0.66
Br 0.61 2.31 0.66
H -1.97 1.28 1.19
H -2.58 1.03 -0.46
H -2.82 -0.22 0.77
H 1.20 -2.40 1.71
H 0.95 -2.24 -0.12
H 1.31 -0.20 -2.18
H -0.46 1.48 -1.40

Changing bonds at start, saddle and product (Å; atoms numbered as listed): C6-C7 1.53, 1.65, 3.53; C2-C10 4.74, 1.91, 1.55


CCC1=CCN=N[SiH2]1 → C=CC(=[SiH2])CC.N#N (retro-[4+2] cycloaddition)

18
reactant, positions in Å
C 2.34 -0.25 -0.95
C 1.12 0.67 -1.04
C -0.00 0.21 -0.15
C -1.21 -0.14 -0.63
C -2.37 -0.54 0.22
N -2.62 0.30 1.46
N -1.66 0.65 2.15
Si 0.03 0.22 1.69
H 2.72 -0.30 0.07
H 2.07 -1.26 -1.26
H 3.14 0.11 -1.60
H 1.42 1.68 -0.74
H 0.77 0.73 -2.07
H -1.40 -0.09 -1.70
H -2.25 -1.55 0.61
H -3.30 -0.51 -0.34
H 0.94 1.23 2.27
H 0.27 -1.10 2.31

18
transition state, 8.8 kcal/mol above the reactant
C 2.35 -0.08 -1.12
C 1.07 0.73 -0.93
C 0.04 0.00 -0.09
C -1.17 -0.39 -0.64
C -2.24 -0.93 0.07
N -2.63 0.65 1.49
N -1.66 0.98 2.02
Si 0.06 0.12 1.69
H 2.82 -0.28 -0.16
H 2.13 -1.04 -1.58
H 3.06 0.45 -1.75
H 1.32 1.69 -0.48
H 0.63 0.95 -1.91
H -1.36 -0.11 -1.68
H -2.07 -1.52 0.96
H -3.18 -1.10 -0.42
H 1.10 0.97 2.29
H -0.23 -1.05 2.53

18
product, -10.8 kcal/mol relative to the reactant
C 1.87 -0.21 -1.66
C 1.22 0.81 -0.73
C 0.26 0.17 0.25
C -0.93 -0.46 -0.32
C -1.51 -1.58 0.12
N -3.63 1.29 1.17
N -2.95 1.77 1.88
Si 0.52 0.26 1.95
H 2.47 -0.92 -1.08
H 1.12 -0.78 -2.20
H 2.52 0.28 -2.38
H 1.99 1.38 -0.20
H 0.66 1.54 -1.33
H -1.36 0.05 -1.17
H -1.08 -2.17 0.92
H -2.42 -1.95 -0.34
H 1.74 0.86 2.50
H -0.45 -0.27 2.92

Changing bonds at start, saddle and product (Å; atoms numbered as listed): C5-N6 1.51, 2.15, 3.73; N7-Si8 1.80, 1.95, 3.78